Hydrogen shift, calculated (gas phase, no zero-point energy; closed-shell steps only)

(barrier, reaction energy; kcal/mol)
C#CC1(C)BCCO1 → C#CC1(C)[BH-]=CC[OH+]1: 56.1 ± 0.6, 45.2 ± 0.6
O=[N+]([O-])[C@H]1N[C@@H]1c1ccncc1 → O=[N+](O)[C@H]1N[C@@H]1C1=C=C[N-]C=C1: 92.9 ± 2.2, 73.8 ± 2.2
C/C(O)=C1\CNC(=N)CC1C → C/C(O)=C1\C[NH2+]C([NH-])=CC1C: 82.0 ± 0.8, 45.0 ± 0.8
CC1=COBN(C)C1 → CC1=CO[BH2-][N+](C)=C1: 63.4 ± 0.6, 24.8 ± 0.6
CC1=CC(Cl)CC(=S)S1 → CC1=[S+]C([S-])CC(Cl)=C1: 59.4 ± 0.6, 37.3 ± 2.1
CN1NC=CCC(=O)C1CCl → C[NH+]1NC=CC=C([O-])C1CCl: 48.8 ± 0.8, 35.6 ± 0.8
NC1COC[SiH2]1 → NC1C[OH+]C[SiH-]1: 71.9 ± 0.4, 54.9 ± 0.4
CC1=CN=C(F)CO1 → CC1=[O+][CH-]C(F)=NC1: 53.1 ± 0.6, 36.5 ± 0.6
CC1=CC(Cl)CC(=S)S1 → CC1=[S+]C([S-])=CC(Cl)C1: 62.1 ± 0.6, 32.3 ± 0.6
FC1OC=C(Cl)O1 → FC1=[O+][C-](Cl)CO1: 77.0 ± 0.5, 53.4 ± 2.1
C[C@H]1OC[C@@H]1CCl → CC1[OH+]C[C-]1CCl: 87.2 ± 0.5, 83.6 ± 0.5
C#CC1(C)BCCO1 → C#CC1(C)[BH2-]CC=[O+]1: 36.6 ± 0.6, 23.2 ± 0.6